Calculated relative energies of isomers, kcal/mol (gas phase, electronic energies; best shapes found; from a machine-learned potential)

isomer,energy
CC(C)c1ccncn1,0.0
CC(C)=C1C=CN=CN1,18.2 ± 0.6
C[C@@H]1C[C@@H]2C=NCN=C12,39.2 ± 0.6

isomer,energy
OCCc1nccc(OC(F)(F)F)n1,0.0
OC/C=C1/N=C(OC(F)(F)F)C=CN1,19.3 ± 1.0
O[C@@H]1C[C@]12N=CCC(OC(F)(F)F)=N2,35.7 ± 1.0
FC(F)(F)OC1=NC2=NCC1OCC2,55.8 ± 1.0

isomer,energy
CC(=O)c1ccnc(C(F)(F)F)n1,0.0
C=C(O)c1ccnc(C(F)(F)F)n1,7.0 ± 0.9
C=C([O-])c1ccnc(C(F)(F)F)[nH+]1,47.2 ± 0.9
CC(=O)[n+]1[c-]ccnc1C(F)(F)F,51.4 ± 0.9

isomer,energy
CC1=CCC(S)C(C#N)=C1Cl,0.0
CC1=C(Cl)[C@@H](C#N)[C@H](S)C=C1,2.3 ± 0.8
CC1=C(Cl)[C@@]2(C#N)S[C@H]2CC1,2.7 ± 0.8
CC1=C(Cl)[C@]2(C#N)[C@H](C1)[C@@H]2S,12.3 ± 0.8
CC1=C(Cl)[C@@H](C#N)[C@]2(S)C[C@H]12,12.8 ± 0.8
C/C(=C/CC=S)C(Cl)=C=C=N,60.6 ± 0.8
CC1=C(Cl)C2=C=N[C@@H]1C[C@@H]2S,76.0 ± 0.8

isomer,energy
CC(C)=CCOC=O,0.0
C=C(C)C(C=O)CO,12.2 ± 0.3
C=C(C)[C@@H]1CO[C@@H]1O,22.7 ± 0.3

isomer,energy
CC(C)(C)SC#CF,0.0
CSC(C)(C)C#CF,1.6 ± 0.6
CC(C)(C)C1=C(F)S1,2.1 ± 0.6